Loss of ketene, calculated (electronic energies, gas phase; products apart; closed-shell steps only; machine-learned potential)

(reaction energy, barrier; kJ/mol)
- C#CC(SS)(C(C)=O)C(C)C → C=C=C(SS)C(C)C.C=C=O: 97 ± 3, 286 ± 3
- CC#CCCC=O → C=C=CC.C=C=O: 103 ± 1, 296 ± 1
- CCCCC=O → C=C=O.CCC: 88 ± 1, 368 ± 1
- COc1ccc(CCC=O)cc1 → C=C1C=CC(OC)=CC1.C=C=O: 216 ± 2, 376 ± 2
- CC(=O)CCC(C=O)CC(=O)O → C=C=O.CCC(C=O)CC(=O)O: 118 ± 2, 382 ± 2
- CC(=O)CCCC=O → C=C=O.CCCC=O: 122 ± 1, 403 ± 1